Calculated reactions (gas phase, electronic energies; products apart)

C/N=[C:1]1/[O:2][CH2:3][C:4]1(C)C>>CN=[C:1]=[O:2].C[C:4](C)=[CH2:3]
broken C1-C4, O2-C3
Ea = 53.0 ± 0.6 kcal/mol, reaction energy -6.3 ± 0.6 kcal/mol

C[C:2]1([CH3:3])CO/C1=N/[CH3:1]>>C[C:2]1=C(N=[CH2:1])OC1.[CH4:3]
broken C1-H4, C2-C3; formed C3-H4
Ea = 93.0 ± 2.1 kcal/mol, reaction energy 33.4 ± 0.6 kcal/mol